Isomers by computed energy, eV (electronic energies, gas phase; best shapes found; machine-learned potential, ±0.019 eV)

isomer,energy
C[SiH](Br)CC=O,0.00
CC[SiH](Br)C=O,0.68
C[SiH](C=O)CBr,1.82
C[Si@@H]1[C@H](O)[C@H]1Br,2.83
C/[Si](=C\O)CBr,2.97
C/[Si](=C/O)CBr,3.00